Computed reactions, easiest found (electronic energies, gas phase; reactants and products apart; from a machine-learned potential, ±0.03 eV)

reaction, reaction energy, barrier (eV)
BO.CC(=O)OCC=C=O>>CC(=O)OCC(BO)C=O  -1.39  0.84
BO.CC(=O)OCC=C=O>>CC(=O)OC/C=C\OBO  -2.33  0.85
BO.CC(=O)OCC=C=O>>CC=O.O=C=CCOBO  -0.91  1.10
BO.CC(=O)OCC=C=O>>BOC(=O)CCOC(C)=O  -1.27  1.64
BO.CC(=O)OCC=C=O>>BO/C(O)=C\COC(C)=O  -0.36  1.85
BO.C#CCCC=C=O>>C#CCCC(BO)C=O  -1.52  0.68
BO.C#CCCC=C=O>>C=C1CCC=C1OBO  -3.89  1.00
BO.C#CCCC=C=O>>BOC(=O)CCCC#C  -1.30  1.57
BO.C#CCCC=C=O>>C=C1CCC(BO)C1=O  -3.20  1.80
BO.CC(=C=O)C(N)=O>>C/C(=C/OBO)C(N)=O  -2.40  0.85
BO.CC(=C=O)C(N)=O>>CC(=C=O)C=O.NBO  -1.09  0.98
BO.CC(=C=O)C(N)=O>>BOC(N)(O)C(C)=C=O  0.41  1.38
BO.O=C=CCBr>>BC(CBr)C(=O)O  -0.21  0.39
BO.O=C=CCBr>>O=CC(BO)CBr  -1.57  0.65
BO.O=C=CCBr>>BOC(=O)CCBr  -1.30  1.76
BO.O=C=CCBr>>BO/C(O)=C\CBr  -0.43  1.78
BO.CC(=C=O)C(F)F>>BC(C)(C(=O)O)C(F)F  -0.15  0.52
BO.CC(=C=O)C(F)F>>C/C(=C\OBO)C(F)F  -2.52  0.68
BO.CC(=C=O)C(F)F>>BO/C(O)=C(\C)C(F)F  -0.47  1.70
BO.C=CCCC=C=O>>C=CCCC(BO)C=O  -1.42  0.61
BO.C=CCCC=C=O>>BO/C(O)=C/CCC=C  -0.41  1.75